Computed reactions, easiest found (gas phase, electronic energies; reactants and products apart)

Reactant: O=c1o[nH]cc1C=S
Product: O=C1ONC2SC=C12
Barrier: 37.2 ± 0.6 kcal/mol
Reaction energy: 30.5 ± 0.6 kcal/mol

Reactant: O=c1o[nH]cc1C=S
Product: N=CC1(C=S)OC1=O
Barrier: 46.5 ± 2.1 kcal/mol
Reaction energy: 11.4 ± 0.6 kcal/mol

Reactant: O=c1o[nH]cc1C=S
Product: O=C=C(C=S)/C=N\O
Barrier: 54.2 ± 0.6 kcal/mol
Reaction energy: 17.3 ± 0.6 kcal/mol

Reactant: O=c1o[nH]cc1C=S
Product: O=C1ON=C/C1=C\S
Barrier: 70.0 ± 0.6 kcal/mol
Reaction energy: -4.3 ± 0.6 kcal/mol

* * *

Reactant: FC1(Br)ON2OC=C21.O=C=C1C2=CC12
Product: O=C1C2=C3[C@H]2[C@@H]3[C@H]2ON3O[C@@](F)(Br)[C@]123
Barrier: 2.0 ± 1.0 kcal/mol
Reaction energy: -58.0 ± 1.0 kcal/mol

* * *

Reactant: C#CC(CS)(OC)C(C)=O
Product: C=C=C(OC)C(C)=O.C=S
Barrier: 41.6 ± 0.7 kcal/mol
Reaction energy: 22.4 ± 0.7 kcal/mol

Reactant: C#CC(CS)(OC)C(C)=O
Product: C#C/C(OC)=C(/C)O.C=S
Barrier: 42.5 ± 0.7 kcal/mol
Reaction energy: 31.7 ± 0.7 kcal/mol

Reactant: C#CC(CS)(OC)C(C)=O
Product: C=C=C(CS)C(C)=O.C=O
Barrier: 46.1 ± 0.7 kcal/mol
Reaction energy: 1.6 ± 0.7 kcal/mol

Reactant: C#CC(CS)(OC)C(C)=O
Product: COC(=C=CC(C)=O)CS
Barrier: 57.9 ± 0.7 kcal/mol
Reaction energy: -8.8 ± 0.7 kcal/mol

Reactant: C#CC(CS)(OC)C(C)=O
Product: COC1(C(C)=O)C=CSC1
Barrier: 58.1 ± 0.7 kcal/mol
Reaction energy: -34.9 ± 0.7 kcal/mol

Reactant: C#CC(CS)(OC)C(C)=O
Product: C#CC1(OC)CS1.CC=O
Barrier: 65.3 ± 2.1 kcal/mol
Reaction energy: 24.0 ± 0.7 kcal/mol

Reactant: C#CC(CS)(OC)C(C)=O
Product: C#CC(OC)C(C)=O.C=S
Barrier: 97.2 ± 0.7 kcal/mol
Reaction energy: 28.7 ± 0.7 kcal/mol

* * *

Reactant: O=C(F)CC1CN1
Product: F.O=C1CC2CN12
Barrier: 54.6 ± 0.5 kcal/mol
Reaction energy: 27.1 ± 0.5 kcal/mol

Reactant: O=C(F)CC1CN1
Product: F.O=C=CC1CN1
Barrier: 59.1 ± 0.5 kcal/mol
Reaction energy: 31.8 ± 0.5 kcal/mol

Reactant: O=C(F)CC1CN1
Product: C1=NC1.C=C(O)F
Barrier: 62.3 ± 0.5 kcal/mol
Reaction energy: 56.2 ± 0.5 kcal/mol

Reactant: O=C(F)CC1CN1
Product: C/N=C/CC(=O)F
Barrier: 67.3 ± 0.5 kcal/mol
Reaction energy: -11.0 ± 0.5 kcal/mol

Reactant: O=C(F)CC1CN1
Product: C=NCCC(=O)F
Barrier: 71.9 ± 0.5 kcal/mol
Reaction energy: -9.3 ± 0.5 kcal/mol

Reactant: O=C(F)CC1CN1
Product: O[C@]1(F)C[C@@H]2CN21
Barrier: 83.2 ± 0.6 kcal/mol
Reaction energy: 20.8 ± 0.5 kcal/mol

Reactant: O=C(F)CC1CN1
Product: O[C@]1(F)C[C@@H]2N[C@@H]21
Barrier: 93.3 ± 0.5 kcal/mol
Reaction energy: 23.4 ± 0.5 kcal/mol

Reactant: O=C(F)CC1CN1
Product: FCC1CN1.[C-]#[O+]
Barrier: 95.6 ± 0.5 kcal/mol
Reaction energy: 20.9 ± 0.5 kcal/mol

Reactant: O=C(F)CC1CN1
Product: C1=NC1.CC(=O)F
Barrier: 106.4 ± 0.5 kcal/mol
Reaction energy: 31.1 ± 0.5 kcal/mol